Lowest calculated barriers found (gas phase, electronic energies; products apart; from a machine-learned potential)

**C=C=C=C1C[C@]2(C)C=N[C@H]12**

| product | barrier (kcal/mol) | reaction energy (kcal/mol) | kind |
|---|---|---|---|
| C=C=C=C1C=NC=C(C)C1 | 29 ± 2 | -39 ± 1 | ring opening |
| C=C1C#CC[C@@]2(C)C=N[C@@H]12 | 69 ± 1 | 2 ± 1 | [3,3] sigmatropic shift |
| C=C=C=C=C.CC1=CN=C1 | 74 ± 1 | 62 ± 1 | retro-[4+2] cycloaddition |